Computed activation energies (electronic energies, gas phase; closed-shell steps only; from a machine-learned potential)

# C=C/C=C\C(=C)C(C)C

| product | barrier (kcal/mol) |
|---|---|
| CC(C)C1=CC=CCC1 | 28.9 ± 0.4 |

* * *

# C#CC/C=C/C(=C)C(F)F

| product | barrier (kcal/mol) |
|---|---|
| C#CCC1C=C(C(F)F)C1 | 45.6 ± 0.7 |
| FC(F)C1=CC2CC2=CC1 | 45.6 ± 0.7 |
| C#CC(=C)C(F)F.C=C=C | 70.4 ± 0.7 |

* * *

# C#CCC(=C)/C=C\[N+](=O)[O-]

| product | barrier (kcal/mol) |
|---|---|
| C#CCC1=CC=[N+]([O-])OC1 | 28.2 ± 0.7 |
| C#CC[C@@]12C[C@@H]1C=[N+]([O-])O2 | 46.3 ± 2.1 |
| C#CCC(=C)/C=C\ON=O | 52.9 ± 0.7 |
| C#CCC(=C)C=C=[N+]([O-])O | 64.4 ± 0.7 |

* * *

# C=C(/C=C\[N+](=O)[O-])c1ccncc1

| product | barrier (kcal/mol) |
|---|---|
| [O-][N+]1=CC=C(c2ccncc2)CO1 | 25.0 ± 0.9 |
| [O-][N+]1=C[C@@H]2C[C@]2(c2ccncc2)O1 | 49.6 ± 2.2 |
| C=C(/C=C\ON=O)c1ccncc1 | 57.5 ± 0.9 |
| C=C(C=C=[N+]([O-])O)c1ccncc1 | 62.5 ± 0.9 |

* * *

# C=CC(=C)[Si](C)(C)C

| product | barrier (kcal/mol) |
|---|---|
| C[Si](C)(C)C1=CCC1 | 44.3 ± 0.6 |
| C=CC1(C)C[Si]1(C)C | 72.8 ± 2.1 |
| C=CC=C.C=[Si](C)C | 91.4 ± 0.6 |
| C.C=CC(=C)[Si](=C)C | 95.0 ± 0.6 |
| C=C1CCC[Si]1(C)C | 101.2 ± 0.6 |

* * *

# C=C/C=C/C(F)F

| product | barrier (kcal/mol) |
|---|---|
| FC(F)C1C=CC1 | 46.3 ± 0.5 |
| C=CC(F)/C=C/F | 68.0 ± 0.5 |
| C=CC1[C@@H](F)[C@@H]1F | 74.3 ± 2.1 |
| C/C=C\C=C(F)F | 77.1 ± 0.6 |
| C=CC=C=CF.F | 81.0 ± 0.5 |
| F/C=C/C=C\CF | 85.2 ± 0.5 |
| F/C=C\C=C/CF | 86.0 ± 0.5 |
| C=C=C/C=C/F.F | 92.9 ± 0.5 |
| C/C=C/C=C(F)F | 94.1 ± 0.5 |
| C=C=C/C=C\F.F | 95.1 ± 0.5 |

* * *

# C=C/C=C/COC

| product | barrier (kcal/mol) |
|---|---|
| COCC1C=CC1 | 45.4 ± 0.3 |
| C=CCC=C.C=O | 51.4 ± 0.4 |
| C/C=C\C=C\OC | 70.0 ± 0.3 |
| C=C=CC=C.CO | 78.9 ± 0.3 |

* * *

# C=C([SiH3])/C=C/Oc1ccccc1

| product | barrier (kcal/mol) |
|---|---|
| C(/COc1ccccc1)=C1\C[SiH2]1 | 62.6 ± 2.2 |

* * *

# C=C(/C=C/NC(C)=O)C(N)=O

| product | barrier (kcal/mol) |
|---|---|
| C=C1CC(NC(C)=O)NC1=O | 67.3 ± 0.8 |
| C=C(C(N)=O)C1CN=C(C)O1 | 78.2 ± 0.8 |
| C.C=C(/C=C/N=C=O)C(N)=O | 86.8 ± 0.8 |

* * *

# C=C/C=C/OC

| product | barrier (kcal/mol) |
|---|---|
| COC1C=CC1 | 41.2 ± 0.3 |
| C/C=C\[C]OC | 63.6 ± 0.2 |
| C/C=C\C1CO1 | 78.6 ± 0.3 |
| C#CC=C.CO | 83.4 ± 0.3 |
| C/C=C/C1CO1 | 98.5 ± 0.2 |

* * *

# C=C/C=C\C(=O)OC

| product | barrier (kcal/mol) |
|---|---|
| COC1=CC=CCO1 | 32.8 ± 0.3 |
| COC(=O)C1C=CC1 | 46.8 ± 0.4 |
| COC/C=C\C=C=O | 48.7 ± 0.3 |
| C=CC1C=C(OC)O1 | 64.2 ± 0.3 |
| C=CC=C=C(O)OC | 77.0 ± 0.3 |
| C=C1CC1C(=O)OC | 84.6 ± 0.4 |
| CO/C(O)=C/C1C=C1 | 85.3 ± 0.3 |

* * *

# C=C(/C=C\CN)CCO

| product | barrier (kcal/mol) |
|---|---|
| C/C(=C\C=C/N)CCO | 37.4 ± 0.6 |
| C=C(C)/C=C\CN.C=O | 44.0 ± 0.6 |
| NCC/C=C1/CCOC1 | 79.7 ± 0.6 |
| C=C(CCO)CC1CN1 | 83.4 ± 0.6 |